[3,3] sigmatropic shift: 10 computed examples (gas phase, electronic energies; closed-shell steps only; machine-learned potential, ±0.7 kcal/mol)

reaction energy in kcal/mol
- C=C(O)N1NC1=O → N=C1N=C(O)CO1: -57.7
- OC1(CC=S)C=NCC1=S → C=CSSC1=C(O)C=NC1: -9.3
- C#COC(C)C(=S)C=C → C=C/C(=C\C)SC=C=O: -36.5
- C#COC(C)C(=S)C=C → C=C/C(=C/C)SC=C=O: -37.2
- CC#COC1(F)C=C1C → CC(=C=O)C1C(C)=C1F: -24.0
- C=CSN(C)/N=C(\C)CC → CCC(C)(CC=S)/N=N/C: -10.1
- C=CC(C)(CC(=S)Br)SCO → C=C(Br)SC/C=C(/C)SCO: +2.8
- C=C1CC/C(=C(/C)Cl)OC1 → C=C1CCC(=O)C(C)(Cl)C1: -23.3
- C=C[C@@H]1CCB[C@]1(F)C=C → F/C1=C\CC/C=C/CCB1: +0.6
- CC[C@@]1(CC=O)C(=S)[C@@H]1C → C=COSC1=C(CC)C1C: +40.1